Calculated start, saddle point and product (gas phase, electronic energies; ±0.5 kcal/mol)

C=C1CSC1(C)N → C=C(CS)C(C)=N

Start (Å)
C -0.66 -0.09 -1.87
C -0.69 -0.00 -0.55
C -1.84 0.10 0.41
S -0.85 -0.74 1.71
C 0.45 -0.25 0.42
C 1.17 1.02 0.86
N 1.39 -1.22 -0.02
H -1.57 0.02 -2.46
H 0.27 -0.28 -2.39
H -2.10 1.12 0.70
H -2.74 -0.44 0.11
H 0.46 1.78 1.15
H 1.78 1.39 0.03
H 1.82 0.81 1.71
H 0.94 -2.11 -0.20
H 2.13 -1.36 0.66

Saddle point (Å), 31 kcal/mol above the start
C -0.65 -0.39 -1.83
C -0.60 -0.11 -0.52
C -1.76 -0.02 0.42
S -1.47 -1.33 1.66
C 0.70 -0.03 0.16
C 1.23 1.27 0.63
N 1.34 -1.13 0.34
H -1.60 -0.45 -2.34
H 0.25 -0.54 -2.41
H -1.79 0.96 0.90
H -2.69 -0.16 -0.13
H 0.49 1.68 1.32
H 1.32 1.95 -0.21
H 2.18 1.16 1.14
H 0.78 -1.98 0.27
H 2.19 -1.15 0.88

Product (Å), -4 kcal/mol from the start
C -0.98 0.63 -1.37
C -0.64 0.12 -0.18
C -1.67 -0.49 0.72
S -1.58 -2.31 0.80
C 0.75 0.15 0.32
C 1.83 0.69 -0.59
N 0.97 -0.29 1.50
H -2.00 0.60 -1.71
H -0.25 1.07 -2.04
H -1.59 -0.11 1.73
H -2.67 -0.27 0.34
H 1.62 1.73 -0.86
H 1.88 0.11 -1.51
H 2.79 0.65 -0.09
H -0.45 -2.34 1.50
H 1.96 -0.21 1.73

Bond lengths, start to saddle to product (Å; atoms in order): S4–C5 1.90, 2.94, 3.43; N7–H15 1.01, 1.02, 2.49; S4–H15 2.96, 2.72, 1.34